Isomers by computed energy, kJ/mol (gas phase, no zero-point energy; best shapes found; from a machine-learned potential)

isomer,energy
C/C=C/[C@@]1(C)CO[C@@H](O)O1,0
C/C=C\C1(C)COC1(O)O,33 ± 2
CC=C=C(C)COC(O)O,92 ± 2

isomer,energy
C/C=C(\C)CCN=C=S,0
CC1SC(=N)CC12CC2,10 ± 3
CC(N=C=S)C1(C)CC1,22 ± 3
C=C[C@@H](C)[C@H](C)SC#N,28 ± 3
CC(SC#N)C1(C)CC1,41 ± 3

isomer,energy
COC(=O)/C(C)=N/C#N,0
C=C(N=C=N)C(=O)OC,17 ± 3
C=C(C(=O)OC)N1C=N1,268 ± 3

isomer,energy
N/C=C/P,0
N=CCP,2 ± 1
NC1CP1,15 ± 1
NCC=P,29 ± 1
[NH3+]/C=[C-]/P,264 ± 1

isomer,energy
CP(C)C1CP1,0
CP(C)CC=P,19 ± 2
CP(C)/C=C/P,27 ± 2

isomer,energy
c1ccc([O+]=C2CCC2)cc1,0
C(=[O+]/c1ccccc1)/C1CC1,9 ± 2
C=CC/C=[O+]\c1ccccc1,32 ± 2
CCC=C=[O+]c1ccccc1,100 ± 2

isomer,energy
O=CCP,0
O/C=C/P,29 ± 1
OC1CP1,43 ± 1
OCC=P,55 ± 1

isomer,energy
C=C1CCOC(C)=CC1SC,0
CS[C@@H]1[C@]23CCO[C@@H](C)[C@@]12C3,101 ± 3
C=C(CCO)C(C#CC)SC,110 ± 3

isomer,energy
C=CC1=NOC1(C)C(=O)Br,0
C=C/C(N=O)=C(\C)C(=O)Br,37 ± 3
C=C/C(N=O)=C(/C)C(=O)Br,42 ± 3
C=C(ON=C=CC)C(=O)Br,70 ± 3

isomer,energy
CC(CO)C(N)=S,0
CCC(N)(S)C=O,38 ± 2
C[C@@H]1[C@@H](O)[C@]1(N)S,114 ± 2
C[C@@H]1[C@@H](O)[C@]1([NH3+])[S-],205 ± 2